Calculated barriers (gas phase, electronic energies; relative to separate molecules; closed-shell steps only)

Start: O[C@H]1OCC[C@@H](F)O1
* F.O=CCCOC=O, barrier 34 ± 1 kcal/mol
* O=COCCC(O)F, barrier 42 ± 1 kcal/mol
* O=COC(F)CCO, barrier 44 ± 1 kcal/mol
* F.OC1OC=CCO1, barrier 58 ± 1 kcal/mol
* C[C@H]1O[C@H](O)O[C@@H]1F, barrier 95 ± 1 kcal/mol

* * *

Start: C=C(N=O)OC.N=CCF
* C=C(N=O)OCC(N)CF, barrier 89 ± 2 kcal/mol